Addition, calculated barrier and reaction energy (gas phase, no zero-point energy; relative to separate molecules; closed-shell steps only; from a machine-learned potential)

(barrier, reaction energy; kcal/mol)
C=C1ON(C)C1=C=O.C[C@H]1NO[C@H]1S | CC1=C(C(=O)S[C@@H]2ON[C@@H]2C)N(C)O1 | 20.5 ± 1.0 | -48.3 ± 1.0
C=CC/C=C/Br.CNC=N | CNCNC/C=C/C=C/Br | 53.1 ± 0.7 | -5.2 ± 0.7
C1=COCNN1.FC1C/C1=C\Cl | F[C@H]1C=C1[C@@H](Cl)[C@@H]1CNNCO1 | 53.8 ± 0.9 | -9.1 ± 0.8
CC1=C=CN=C1.O=NCC1=CPS1 | CC1=CN=CC1P1C=C(CN=O)S1 | -4.6 ± 2.3 | -97.9 ± 2.2
CN(C=O)C=O.NC1=CCOS1 | CN(C=O)COC1(N)C=COS1 | 39.9 ± 0.8 | -1.0 ± 0.8
CBCCCl.N/C(=C/F)CO | CB(CCCl)C(N)(CO)CF | 6.7 ± 0.8 | -30.1 ± 0.8
C=NBC(C)=O.COC#CCCl | COC(=C=CCl)CNBC(C)=O | 25.8 ± 0.8 | -46.0 ± 0.8
C/N=c1/oc(Cl)cs1.C=CC(Cl)PO | C=N[C@]1(CC[C@H](Cl)PO)OC(Cl)=CS1 | 37.2 ± 1.0 | -16.3 ± 1.0
C/N=C/C(C)N.FC1=CON1 | C=N[C@H]([C@@H]1ON[C@H]1F)[C@H](C)N | 31.1 ± 0.8 | -36.9 ± 0.8
N#CC=S.N=C/C(Cl)=C/O | N#CCSC(Cl)(C=N)C=O | 20.6 ± 0.8 | -21.2 ± 0.7
O=CC1=CCO1.[SiH3]C1=CCO1 | C1=C([SiH2]O/C=C2\CCO2)OC1 | 31.1 ± 0.8 | -48.7 ± 0.8